Computed reactions and their energies (gas phase, no zero-point energy; relative to the pair in contact; products in contact; machine-learned potential, ±0.8 kcal/mol)

COC(=O)OCN.[C-]#N
- C#N.C=N.COC(=O)[O-]: ΔE -8.0 kcal/mol
- COC([O-])(C#N)OCN: ΔE +7.6 kcal/mol
- CC#N.NCOC(=O)[O-]: ΔE -31.3 kcal/mol
COC(=O)OCC=O.[CH2-]C#N
- COC([O-])(CC#N)OCC=O: ΔE -19.6 kcal/mol
- CC#N.COC(=O)OC[C-]=O: ΔE +8.5 kcal/mol
COC(=O)OCC(F)F.[CH2-]C#N
- COC([O-])(CC#N)OCC(F)F: ΔE -16.4 kcal/mol
- CC#N.COC(=O)O[CH-]C(F)F: ΔE +10.1 kcal/mol
- CC#N.[CH2-]OC(=O)OCC(F)F: ΔE +22.2 kcal/mol
C=CCOC(=O)OC.[CH2-]C#N
- C=CCOC([O-])(CC#N)OC: ΔE -16.6 kcal/mol
- CC#N.[CH2-]/C=C/OC(=O)OC: ΔE +4.7 kcal/mol
- [CH2-]C(CC#N)COC(=O)OC: ΔE +6.3 kcal/mol
- CC#N.[CH-]=CCOC(=O)OC: ΔE +16.2 kcal/mol
- C=CCOC(=O)O[CH2-].CC#N: ΔE +18.4 kcal/mol
COC(=O)OCOC(C)=O.[CH2-]C#N
- COC(=O)OCOC(C)([O-])CC#N: ΔE -19.9 kcal/mol
- COC([O-])(CC#N)OCOC(C)=O: ΔE -18.8 kcal/mol
COC(=O)OCC1CC1.[CH2-]C#N
- COC([O-])(CC#N)OCC1CC1: ΔE -13.6 kcal/mol
- CC#N.COC(=O)OCC1[CH-]C1: ΔE +21.9 kcal/mol
- [CH2-]C(CCC#N)COC(=O)OC: ΔE +2.6 kcal/mol
- [CH2-]CC(CC#N)COC(=O)OC: ΔE +4.4 kcal/mol
- COC(=O)[O-].N#CCCC1CC1: ΔE -52.1 kcal/mol
- CCC#N.O=C([O-])OCC1CC1: ΔE -50.1 kcal/mol
- CO[C-](OCC#N)OCC1CC1: ΔE +46.5 kcal/mol
COC(=O)OCCO.[CH2-]C#N
- CCC#N.O=C([O-])OCCO: ΔE -54.1 kcal/mol
- CC#N.[CH2-]OC(=O)OCCO: ΔE +17.7 kcal/mol
COC(=O)OCCl.[CH2-]C#N
- C=O.COC(=O)CC#N.[Cl-]: ΔE -45.7 kcal/mol
- COC(=O)OCCC#N.[Cl-]: ΔE -61.6 kcal/mol
- CC#N.COC(=O)O[CH-]Cl: ΔE +3.8 kcal/mol
- CC#N.[CH2-]OC(=O)OCCl: ΔE +12.0 kcal/mol
- CCC#N.O=C([O-])OCCl: ΔE -62.9 kcal/mol
COC(=O)COC(=O)OC.[CH2-]C#N
- COC(=O)COC([O-])(CC#N)OC: ΔE -18.4 kcal/mol
- CC#N.COC(=O)O/C=C(/[O-])OC: ΔE -11.2 kcal/mol
- COC(=O)CCC#N.COC(=O)[O-]: ΔE -54.4 kcal/mol
- COC(=O)OCCC#N.CO[C-]=O: ΔE +8.5 kcal/mol
- COC(=O)CO[C-](OC)OCC#N: ΔE +43.4 kcal/mol
COC(=O)OCBr.[CH2-]C#N
- C=O.COC(=O)CC#N.[Br-]: ΔE -42.9 kcal/mol
- CC#N.COC(=O)O[CH-]Br: ΔE +8.1 kcal/mol
- CC#N.[CH2-]OC(=O)OCBr: ΔE +18.5 kcal/mol
- CCC#N.O=C([O-])OCBr: ΔE -57.2 kcal/mol
COC(=O)OCO.[CH2-]C#N
- COC([O-])(CC#N)OCO: ΔE -20.8 kcal/mol
- CCC#N.O=C([O-])OCO: ΔE -57.4 kcal/mol
- CC#N.[CH2-]OC(=O)OCO: ΔE +16.4 kcal/mol
- COC([O-])(O)OCCC#N: ΔE -21.7 kcal/mol
- CO[C-](OCO)OCC#N: ΔE +41.5 kcal/mol
COC(=O)OCC1CO1.[CH2-]C#N
- CO[C@]([O-])(CC#N)OC[C@@H]1CO1: ΔE -15.8 kcal/mol
- C=CCOC(=O)OC.N#CC[O-]: ΔE -20.0 kcal/mol
- C=CCOCC#N.COC(=O)[O-]: ΔE -35.6 kcal/mol
- CCC#N.O=C([O-])OCC1CO1: ΔE -53.2 kcal/mol
- COC(=O)[O-].N#CCCC1CO1: ΔE -52.4 kcal/mol